Calculated reactions, lowest barriers found (gas phase, no zero-point energy; relative to the pair in contact; products in contact; closed-shell steps only; machine-learned potential)

reaction, barrier, reaction energy (kcal/mol)
Cc1ccc(CC#N)cc1.[Br-] -> Cc1ccc(Br)cc1.[CH2-]C#N | 81.2 ± 0.8 | 62.5 ± 0.8
CC(=O)OCC#N.[Br-] -> CC(=O)OCBr.[C-]#N | 49.4 ± 0.6 | 37.6 ± 0.7
CC(=O)OCC#N.[Br-] -> CC(=O)[O-].N#CCBr | 61.7 ± 0.6 | 16.5 ± 0.7
CC(=O)OCC#N.[Br-] -> C=O.CC(=O)Br.[C-]#N | 61.7 ± 0.7 | 54.4 ± 0.7
CC(=O)OCC#N.[Br-] -> C=C=NBr.CC(=O)[O-] | 66.1 ± 0.6 | 62.0 ± 0.6
N#CCS.[Br-] -> N#CCBr.[SH-] | 37.8 ± 0.4 | 34.4 ± 0.4
N#CCS.[Br-] -> N=C(Br)C[S-] | 41.5 ± 0.6 | 28.9 ± 0.6
N#CCS.[Br-] -> SCBr.[C-]#N | 56.0 ± 0.3 | 50.1 ± 0.5
N#CCS.[Br-] -> C#N.[S-]CBr | 56.4 ± 0.4 | 29.8 ± 0.4
N#CC[N+](=O)[O-].[Br-] -> N#C[CH-][N+](=O)O.[Br-] | 21.0 ± 0.6 | -2.5 ± 0.5
N#CC[N+](=O)[O-].[Br-] -> N=C=C[N+](=O)[O-].[Br-] | 22.4 ± 0.6 | 13.1 ± 0.5
N#CC[N+](=O)[O-].[Br-] -> N#CCBr.O=N[O-] | 26.7 ± 0.6 | 17.3 ± 0.7
N#CC[N+](=O)[O-].[Br-] -> N#CCN=O.[O-]Br | 61.0 ± 0.7 | 58.1 ± 0.6
C=CCC#N.[Br-] -> C=CCBr.[C-]#N | 50.6 ± 0.4 | 40.7 ± 0.5
C=CCC#N.[Br-] -> C=CBr.[CH2-]C#N | 73.0 ± 0.6 | 59.5 ± 0.5
C=CCC#N.[Br-] -> Br.[C-]1=NCC=C1 | 96.5 ± 0.4 | 82.5 ± 0.4
CS(=O)(=O)CC#N.[Br-] -> CS(=O)(=O)C=C=N.[Br-] | 33.8 ± 0.6 | 19.4 ± 0.6
CS(=O)(=O)CC#N.[Br-] -> CS(=O)(O)=CC#N.[Br-] | 34.0 ± 0.6 | 24.3 ± 0.6
CS(=O)(=O)CC#N.[Br-] -> CBr.N#CCS(=O)[O-] | 38.3 ± 0.6 | 23.4 ± 0.8
CS(=O)(=O)CC#N.[Br-] -> CS(=O)[O-].N#CCBr | 40.5 ± 0.7 | 31.4 ± 0.8
CS(=O)(=O)CC#N.[Br-] -> CS(=O)(=O)CBr.[C-]#N | 62.9 ± 0.6 | 50.6 ± 0.8
COC(=O)CC#N.[Br-] -> Br.CO/C([O-])=C\C#N | 28.7 ± 0.6 | 26.8 ± 0.6
COC(=O)CC#N.[Br-] -> COC(=O)CBr.[C-]#N | 48.5 ± 0.6 | 43.1 ± 0.7
COC(=O)CC#N.[Br-] -> CBr.N#CCC(=O)[O-] | 63.2 ± 0.6 | 10.5 ± 0.6
CC#CCC#N.[Br-] -> CC#CCBr.[C-]#N | 50.2 ± 0.5 | 42.9 ± 0.6
CC#CCC#N.[Br-] -> N#CCBr.[C-]#CC | 66.7 ± 0.5 | 65.8 ± 0.6
CC#CCC#N.[Br-] -> CC#CBr.[CH2-]C#N | 79.1 ± 0.7 | 67.2 ± 0.6
N#CCC1CC1.[Br-] -> BrCC1CC1.[C-]#N | 56.9 ± 0.5 | 45.4 ± 0.6
N#CCC1CC1.[Br-] -> [CH2-]C(CBr)CC#N | 74.4 ± 2.2 | 63.6 ± 0.7
N#CCC1CC1.[Br-] -> N#CC[CH-]CCBr | 78.6 ± 2.1 | 61.8 ± 0.6
N#CCC1CC1.[Br-] -> BrC1CC1.[CH2-]C#N | 98.1 ± 2.1 | 62.5 ± 0.6
N#CCC(F)(F)F.[Cl-] -> N=C=CC(F)(F)F.[Cl-] | 29.9 ± 0.6 | 18.1 ± 0.6
N#CCC(F)(F)F.[Cl-] -> F.N#C[CH-]C(F)(F)Cl | 54.9 ± 0.6 | 24.1 ± 0.6
N#CCC(F)(F)F.[Cl-] -> FC(F)(F)CCl.[C-]#N | 56.3 ± 0.6 | 37.6 ± 0.6
N#CCC(F)(F)F.[Cl-] -> F[C-](F)F.N#CCCl | 68.9 ± 0.6 | 66.4 ± 0.6
N#CCc1ccc([N+](=O)[O-])cc1.[Cl-] -> N#CCc1ccc(Cl)cc1.O=N[O-] | 45.2 ± 0.9 | 13.0 ± 0.9
N#CCc1cccs1.[Cl-] -> ClCc1cccs1.[C-]#N | 53.5 ± 0.6 | 39.9 ± 0.6
N#CCc1cccs1.[Cl-] -> N#CC/C(Cl)=C/C=C\[S-] | 65.5 ± 0.7 | 32.8 ± 0.7
N#CCc1cccs1.[Cl-] -> Cl.N#CCC#C/C=C\[S-] | 68.3 ± 0.6 | 60.0 ± 0.6
N#CCc1cccs1.[Cl-] -> Clc1cccs1.[CH2-]C#N | 75.7 ± 0.6 | 62.1 ± 0.6
N#CCc1cccs1.[Cl-] -> N#CCCl.[c-]1cccs1 | 103.3 ± 0.6 | 66.2 ± 0.6